Calculated relative energies of isomers, kcal/mol (gas phase, no zero-point energy; best shapes found; from a machine-learned potential, ±0.6 kcal/mol)

| isomer | energy |
|---|---|
| C=C[C@H](C)SC(=O)[C@@H](C)N | 0.0 |
| C=C[C@@H](S)CC(=O)[C@@H](C)N | 7.0 |
| C=C[C@@H]1C[C@@](O)([C@@H](C)N)S1 | 11.1 |
| C=C[C@@H]1C[C@@](O)([C@@H]([CH2-])[NH3+])S1 | 79.9 |

---

| isomer | energy |
|---|---|
| CC/C(=C\C=O)C(C)OC | 0.0 |
| CC/C(=C/C=O)C(C)OC | 0.6 |
| CCC(=C\OC)/C(C)=C/O | 6.7 |
| CCC(=C=CO)C(C)OC | 23.9 |